Isomers by computed energy, kJ/mol (gas phase, electronic energies; best shapes found; from a machine-learned potential, ±2 kJ/mol)

C=C/C=N\C(=O)OC < COC/C=C\N=C=O < CO/C(O)=N/C1C=C1
0, 25, 201

C=CC(=C)NC(=O)O < C=C(N)C1CC(=O)O1 < C=C1N[C@@]2(O)C[C@@H]1O2 < C=C1[NH+]=C(O)CC1[O-]
0, 55, 174, 253

CSC1(C(C)=O)CO1 < CSC1(CC=O)CO1 < CS[C@@H](C=O)[C@H]1CO1 < CS[C@@]1([C@H]2CO2)CO1
0, 19, 22, 107

CC(C)CCN(C)C=O < CN1CCC(C)(C)C1O < CNCCC(C)(C)C=O < C/N=C/CC(C)(C)CO
0, 30, 68, 84

O=C1N=CC(CF)O1 < O=C=N/C=C\C(O)F < O=C(O)/N=C\C=C/F < O=C(O)N1C=CC1F < OC(O)=NC=C=CF
0, 15, 27, 70, 146

CN(C)/C=C/C=N\C(F)F < CN(C)C(F)/C=C\N=C\F < CN(C)/C=C/[C]NC(F)F
0, 37, 142